Calculated barriers (gas phase, no zero-point energy; ±0.8 kcal/mol)

reaction, barrier (kcal/mol)
C=C(SC)N(N)C(C)CF>>C=CCF.CS/C(C)=N\N  50.8
C=C(SC)N(N)C(C)CF>>C/C=C/F.CS/C(C)=N\N  54.4
C=C(SC)N(N)C(C)CF>>C/C=C\F.CS/C(C)=N/N  57.8
C=C(SC)N(N)C(C)CF>>CCC(=S)N(N)C(C)CF  80.3